Isomers by computed energy, kJ/mol (gas phase, electronic energies; best shapes found; ±3 kJ/mol)

| isomer | energy |
|---|---|
| CC(OC(=O)F)C(O)O | 0 |
| C[C@H]1O[C@@](O)(F)O[C@@H]1O | 16 |
| C[C@H]1O[C@@](O)(F)O[C@H]1O | 20 |

---

| isomer | energy |
|---|---|
| CCOC(C)(N)C=O | 0 |
| CCO[C@]1(C)N[C@H]1O | 82 |
| CCO[C-](C)/[NH+]=C\O | 202 |